Loss of hydrogen, calculated (gas phase, no zero-point energy; products apart; closed-shell steps only; ±0.5 kcal/mol)

barrier, reaction energy in kcal/mol
- CC1=C(O)CCC1O → C=C1C(=O)CCC1O.[H][H]: 65.9, 27.5
- C[C@H](O)[C@H](O)C(O)O → C[C@H](O)[C@H](O)C(=O)O.[H][H]: 86.3, 12.7
- OCC(F)(CP)CCl → FC1(CCl)COPC1.[H][H]: 67.6, 7.8
- CC(S)O[SiH3] → CC1O[SiH2]S1.[H][H]: 49.7, 6.5
- CC(C)OC(N)=C=N → CC(C)OC(=N)C#N.[H][H]: 51.5, -7.9
- N/C=C1/C=NCC1 → N=CC1=CCN=C1.[H][H]: 64.8, 33.8
- C[C@H]1C[C@@H](F)CN=N1 → CC1=NN=CC(F)C1.[H][H]: 58.7, 24.9
- CC1(C(S)Cl)CC1 → CC1(C(=S)Cl)CC1.[H][H]: 86.7, 28.9
- SCCC1=[S+][BH2-]1 → B1SC12CCS2.[H][H]: 36.3, 14.2
- CC(S)O[SiH3] → CC(=S)O[SiH3].[H][H]: 76.2, 19.1
- CCC1=C(N)CCO1 → C/C=C1/OCCC1=N.[H][H]: 66.3, 29.8
- C=N/C=N\[SiH2]F → F[SiH]1C=NC=N1.[H][H]: 70.5, 17.6